Computed reactions and their energies (gas phase, no zero-point energy; products apart; closed-shell steps only)

# CN(C)CC(C(=O)O)[N+](=O)[O-]

| product | reaction energy (kJ/mol) | kind |
|---|---|---|
| CN(C)/C=C/C(=O)O.O=NO | 7 ± 3 |  |
| CN(C)C/C(C(=O)O)=[N+](\[O-])O | 49 ± 3 | [1,3] hydrogen shift |
| C=[N+](C)CC(C(=O)O)N([O-])O | 244 ± 9 | [1,6] hydrogen shift |
| C[N+](C)([O-])CC(N=O)C(=O)O | 158 ± 3 | [1,4] shift of a group |
| CN(C)CC(ON=O)C(=O)O | 5 ± 3 | [1,2] shift of a group |

---

# O=C(O)[C@@H]([SiH3])C[C@H]1CO1

| product | reaction energy (kJ/mol) | kind |
|---|---|---|
| O=C1O[C@H](CO)C[C@@H]1[SiH3] | -89 ± 3 |  |
| C[SiH2]C(CC=O)C(=O)O | -141 ± 3 |  |
| C[C@@H]1C[C@@H](C(=O)O)[SiH2]O1 | -264 ± 3 |  |
| O=C(O)C1CCCO[SiH2]1 | -255 ± 3 |  |
| O=C(O)C([SiH3])/C=C/CO | -45 ± 3 |  |
| O=C=O.[SiH3]CCC1CO1 | -20 ± 3 | loss of carbon dioxide |

---

# CC(C(=O)O)c1ccc(F)cc1

| product | reaction energy (kJ/mol) | kind |
|---|---|---|
| CCc1ccc(F)cc1.O=C=O | -20 ± 4 | loss of carbon dioxide |
| CC(=C(O)O)c1ccc(F)cc1 | 93 ± 4 | [1,3] hydrogen shift |
| CC(=C=O)c1ccc(F)cc1.O | 148 ± 4 | loss of water |

---

# NCC(CB(O)O)C(=O)O

| product | reaction energy (kJ/mol) | kind |
|---|---|---|
| NCC1CB(O)OC1(O)O | 46 ± 3 |  |
| NCC1CB(O)OC1=O.O | 54 ± 3 | loss of water |
| O.O=C1NCC1CB(O)O | 106 ± 3 | loss of water |
| NCC1CC1=O.OB(O)O | 182 ± 3 |  |
| C=N.O=C(O)CCB(O)O | 101 ± 3 |  |

---

# CC#CC(CC)C(=O)O

| product | reaction energy (kJ/mol) | kind |
|---|---|---|
| CC=C=CCC.O=C=O | -20 ± 2 | loss of carbon dioxide |
| CC#CCCC.O=C=O | -28 ± 2 | loss of carbon dioxide |
| CCC1=C=C(C)OC1O | 215 ± 2 |  |

---

# CCC(C(=O)O)c1ccccc1

| product | reaction energy (kJ/mol) | kind |
|---|---|---|
| CCCc1ccccc1.O=C=O | -19 ± 2 | loss of carbon dioxide |
| CCC1=C2C=CC=C[C@@H]2O[C@@H]1O | 199 ± 2 |  |
| C=C.O=C(O)Cc1ccccc1 | 115 ± 2 | loss of ethylene |
| O=C(O)[C@@H]1CC[C@@H]2C=CCC=C12 | 82 ± 2 |  |